Addition: 15 computed examples (gas phase, no zero-point energy; relative to separate molecules; closed-shell steps only)

reaction energy, barrier in kcal/mol
- Fn1cccc1.OC(CCl)N=S → O/C(CCl)=N\SC1CC=CN1F: -35.9 ± 2.2, 16.2 ± 2.2
- N#CC1=C(S)C1.O=C1CC2ON12 → N#C[C@@]1([C@@]2(O)C[C@@H]3ON32)CC1=S: -28.4 ± 0.8, 27.2 ± 0.9
- CN=C=CC=O.OC1(CS)CC1 → CN/C(=C\C=O)OC1(CS)CC1: -23.0 ± 0.8, 31.2 ± 0.8
- CCNSCO.N#C/C=N\C=O → CCNS[C@@H](O)[C@H](C#N)/N=C\O: -24.1 ± 0.8, 41.8 ± 0.8
- C=C(C)COO.O=CO → C/C(=C\OO)CC(O)O: -4.3 ± 0.4, 41.9 ± 0.4
- C1=CC2=C(CS2)O1.C=CSCCBr → C[C@@H](SCCBr)[C@]12C=COC1=CS2: -12.5 ± 0.9, 43.3 ± 0.9
- COC(=N)OC.NOC1(O)CN1 → COC(N)(NOC1(O)CN1)OC: -10.4 ± 0.8, 44.3 ± 0.8
- N#CC1=C(S)C1.O=C1CC2ON12 → N#C[C@@]1(O[C@H]2C[C@@H]3ON32)CC1=S: -8.9 ± 0.8, 45.0 ± 0.8
- C#CCCOO.CO → CO/C=C/CCOO: -31.6 ± 0.3, 47.3 ± 0.4
- COC1CC1=S.O=c1occoc1=O → COC1=C(SOC2OC=COC2=O)C1: 22.4 ± 1.0, 53.1 ± 1.0
- CC1=CCCP1.C[C@@H]1N[Si@H]1C → C[C@@H]1N([C@@]2(C)CCCP2)[Si@H]1C: -15.4 ± 0.8, 56.2 ± 0.8
- C=CC(=C)OC.COC(=O)COO → C/C=C(\CC(OO)C(=O)OC)OC: -22.4 ± 0.5, 58.4 ± 2.1
- CCC(C)[SiH3].N=C=CC(=O)Cl → CCC(C)[SiH2]O/C(Cl)=C/C=N: -40.9 ± 0.8, 60.3 ± 0.8
- C=CN(C)C.CC(=O)CCOO → CC(=O)CCOOCCN(C)C: -12.7 ± 0.8, 63.8 ± 0.8
- OOCc1ccco1.c1cc[nH]c1 → OOC[C@@]1([C@@H]2C=C=CN2)CC=CO1: 62.4 ± 0.9, 98.2 ± 0.9